Calculated relative energies of isomers, kJ/mol (gas phase, electronic energies; best shapes found; from a machine-learned potential)

| isomer | energy |
|---|---|
| CC#CCC=C=O | 0 |
| C#COC(C)=C=C | 175 ± 1 |
| C#C/C(C)=[O+]\[C-]=C | 312 ± 8 |